Calculated start, saddle point and product (gas phase, no zero-point energy; ±0.03 eV)

CCC(=N)CC(=C=O)CO → C=C(C=O)CO.CCC#N

21
reactant, positions in Å
C 2.74 0.15 1.14
C 2.10 0.46 -0.21
C 0.83 -0.32 -0.44
N 0.76 -1.12 -1.43
C -0.28 -0.08 0.57
C -1.64 -0.48 0.07
C -2.30 -1.48 0.61
O -2.88 -2.38 1.07
C -2.32 0.35 -0.98
O -2.58 1.64 -0.42
H 3.68 0.70 1.25
H 2.10 0.44 1.97
H 2.97 -0.91 1.23
H 1.87 1.53 -0.26
H 2.78 0.22 -1.02
H -0.16 -1.57 -1.44
H -0.03 -0.62 1.49
H -0.30 0.98 0.84
H -1.65 0.45 -1.84
H -3.24 -0.12 -1.31
H -2.76 2.24 -1.14

21
transition state, 2.29 eV above the reactant
C 2.70 0.37 1.13
C 2.05 0.41 -0.25
C 0.93 -0.59 -0.36
N 0.88 -1.65 -0.96
C -0.38 -0.09 0.67
C -1.62 -0.44 0.08
C -1.72 -1.81 -0.34
O -2.56 -2.67 -0.34
C -2.41 0.54 -0.74
O -1.98 1.85 -0.43
H 3.52 1.08 1.18
H 1.99 0.63 1.92
H 3.10 -0.63 1.34
H 1.66 1.40 -0.45
H 2.78 0.17 -1.01
H -0.62 -2.01 -0.82
H -0.10 -0.68 1.54
H -0.26 0.98 0.84
H -2.28 0.34 -1.80
H -3.47 0.41 -0.50
H -2.49 2.47 -0.96

21
product, -0.06 eV relative to the reactant
C 2.52 0.87 0.10
C 1.74 0.23 -1.04
C 1.58 -1.21 -0.84
N 1.45 -2.35 -0.66
C -0.73 -0.50 1.60
C -1.47 -0.50 0.49
C -1.81 -1.78 -0.15
O -2.51 -1.86 -1.14
C -1.98 0.74 -0.19
O -1.34 1.87 0.38
H 2.62 1.94 -0.08
H 1.99 0.73 1.04
H 3.51 0.44 0.19
H 0.74 0.67 -1.11
H 2.24 0.38 -2.00
H -1.39 -2.68 0.33
H -0.38 -1.43 2.02
H -0.47 0.42 2.10
H -1.77 0.66 -1.26
H -3.06 0.79 -0.07
H -1.77 2.65 0.04

Changing bonds at start, saddle and product (Å; atoms numbered as listed): C3-C5 1.52, 1.74, 3.44; N4-H16 1.02, 1.55, 3.03; C7-H16 2.97, 1.22, 1.10


C=NCSCC(C)CCl → C=NC.CC(C=S)CCl

21
reactant, positions in Å
C 0.05 1.19 -2.47
N -0.96 0.48 -2.21
C -1.96 1.08 -1.35
S -2.16 0.18 0.20
C -0.51 0.42 0.91
C 0.45 -0.73 0.63
C 0.06 -1.99 1.38
C 1.89 -0.31 0.92
Cl 2.13 0.17 2.63
H 0.18 2.21 -2.09
H 0.83 0.79 -3.11
H -2.93 1.02 -1.84
H -1.73 2.13 -1.12
H -0.65 0.53 1.99
H -0.12 1.37 0.53
H 0.42 -0.94 -0.44
H -0.95 -2.29 1.12
H 0.10 -1.82 2.46
H 0.73 -2.82 1.14
H 2.17 0.55 0.32
H 2.58 -1.13 0.73

21
transition state, 1.80 eV above the reactant
C 0.12 1.63 -1.53
N -0.87 0.97 -2.18
C -2.08 1.26 -1.74
S -2.09 0.18 0.29
C -0.45 0.28 0.69
C 0.42 -0.96 0.55
C -0.01 -2.05 1.53
C 1.90 -0.64 0.66
Cl 2.34 0.03 2.26
H -0.08 2.64 -1.15
H 1.12 1.49 -1.93
H -2.91 0.73 -2.18
H -2.30 2.22 -1.28
H -0.16 0.99 1.45
H 0.08 1.02 -0.42
H 0.26 -1.33 -0.47
H -1.05 -2.31 1.36
H 0.11 -1.71 2.56
H 0.60 -2.94 1.39
H 2.20 0.10 -0.07
H 2.49 -1.54 0.53

21
product, +0.74 eV relative to the reactant
C 0.71 2.49 -0.99
N 0.32 1.43 -1.90
C -0.80 1.55 -2.48
S -2.39 0.45 0.61
C -0.97 -0.10 1.14
C -0.33 -1.40 0.73
C -0.32 -2.36 1.92
C 1.06 -1.17 0.14
Cl 2.20 -0.46 1.33
H -0.04 3.28 -0.91
H 1.65 2.92 -1.34
H -1.12 0.77 -3.17
H -1.46 2.41 -2.33
H -0.41 0.47 1.88
H 0.89 2.06 -0.01
H -0.94 -1.82 -0.07
H -1.33 -2.57 2.25
H 0.25 -1.94 2.75
H 0.15 -3.30 1.63
H 1.02 -0.49 -0.70
H 1.49 -2.12 -0.16

Bond lengths, start to saddle to product (Å; atoms in order): C3-S4 1.80, 2.30, 3.65; C5-H15 1.09, 1.43, 3.08; C1-H15 3.02, 1.27, 1.09


CS/C(C)=C(/C)F → CC1(C)SC1(C)F

16
reactant, positions in Å
C 0.37 1.51 -2.15
S 1.57 0.94 -0.93
C 0.56 0.10 0.25
C 0.79 0.53 1.67
C -0.30 -0.86 -0.09
C -1.25 -1.64 0.74
F -0.38 -1.24 -1.39
H 0.93 2.10 -2.87
H -0.11 0.68 -2.66
H -0.37 2.15 -1.67
H 0.33 -0.14 2.39
H 1.86 0.56 1.88
H 0.41 1.54 1.83
H -1.26 -1.30 1.77
H -2.26 -1.54 0.33
H -0.99 -2.70 0.71

16
transition state, 2.98 eV above the reactant
C -0.20 1.31 -1.34
S 2.00 0.68 -1.31
C 0.74 0.17 -0.16
C 0.74 0.84 1.19
C 0.09 -1.05 -0.28
C -0.95 -1.64 0.59
F 0.20 -1.69 -1.46
H 0.18 2.26 -1.69
H -0.55 0.67 -2.14
H -0.95 1.47 -0.57
H -0.23 0.79 1.69
H 1.49 0.38 1.84
H 1.02 1.89 1.07
H -0.87 -1.27 1.61
H -1.95 -1.40 0.21
H -0.85 -2.72 0.59

16
product, -0.32 eV relative to the reactant
C -0.54 1.31 -1.36
S 1.84 -0.15 -0.77
C 0.19 0.54 -0.29
C 0.10 1.17 1.08
C 0.25 -0.93 -0.42
C 0.13 -1.90 0.72
F -0.40 -1.44 -1.51
H -0.16 2.33 -1.41
H -0.42 0.84 -2.34
H -1.60 1.35 -1.12
H -0.94 1.23 1.39
H 0.66 0.61 1.83
H 0.50 2.18 1.05
H 0.68 -1.55 1.59
H -0.92 -2.02 0.98
H 0.52 -2.86 0.41

Bond lengths, start to saddle to product (Å; atoms in order): C1-S2 1.80, 2.29, 2.85; C1-C3 2.79, 1.89, 1.51; S2-C5 2.73, 2.77, 1.80